Isomers by computed energy, kJ/mol (gas phase, electronic energies; best shapes found; machine-learned potential)

C=CCB1OCCS1  0
C=CB1CSC(C)O1  49 ± 2
C=CB1CSCCO1  68 ± 2
C=CSCB(O)C=C  92 ± 2
C=COB(C=C)CS  149 ± 2
C/C=[B-]1\C=[S+]CCO1  201 ± 9
C=CB1OCC[S+]1[CH2-]  272 ± 2

---

O=C1COC=C1Cl  0
Oc1cocc1Cl  13 ± 2
O=C/C(Cl)=C1\CO1  152 ± 2
O=C1C[OH+][C-]=C1Cl  306 ± 2

---

OB(O)OCc1cccs1  0
OB(O)O/C=C1/C=CCS1  38 ± 3
OB1OCC2(CC=CS2)O1  42 ± 3
OB1OC[C@@H]2SC=C[C@H]2O1  57 ± 3
C=C=CC(=S)COB(O)O  182 ± 3

---

CC/C(CN)=N\NCF  0
CC/C(=C\N)NNCF  31 ± 3
CC/C(=C\N)[NH2+]N[CH-]F  333 ± 3

---

C=C1CC(=O)C(C)(F)C1  0
C=C1CC(C)(F)C(=C)O1  51 ± 3
C#CCC(C)(F)C(=C)O  159 ± 3

---

C=N[C@@H]1CNNP[C@@]1(C)S  0
C=NCCNNPC(C)=S  75 ± 3
C=N[C@@H]1C[NH2+]N[P-][C@@]1(C)S  178 ± 3